Computed reactions, easiest found (gas phase, electronic energies; reactants and products apart; closed-shell steps only)

Start: CCCCCSCN

| product | barrier (kcal/mol) | reaction energy (kcal/mol) |
|---|---|---|
| C=N.CCCCCS | 51 ± 1 | 22 ± 1 |
| CCCCC=S.CN | 62 ± 1 | 23 ± 1 |
| CCCCC[NH2+]C[S-] | 71 ± 1 | 25 ± 1 |
| C=CCCC.NCS | 76 ± 2 | 23 ± 1 |
| NCCCCCCS | 84 ± 1 | 2 ± 1 |

Start: CCC(=S)/C(C)=C/F

| product | barrier (kcal/mol) | reaction energy (kcal/mol) |
|---|---|---|
| CCC1=C(C)C(F)S1 | 26 ± 1 | 3 ± 1 |
| C/C(CF)=C1\SC1C | 59 ± 1 | 8 ± 1 |

Start: C=C/C=C(/N)CS

| product | barrier (kcal/mol) | reaction energy (kcal/mol) |
|---|---|---|
| C/C=C\C(N)=C\S | 38 ± 1 | 0 ± 1 |
| C=CCC1(N)CS1 | 40 ± 1 | 4 ± 1 |
| NC1(CS)C=CC1 | 43 ± 1 | 15 ± 1 |
| C=C(N)/C=C\CS | 48 ± 1 | 3 ± 1 |
| N=C1C=CCC1.S | 54 ± 1 | 1 ± 1 |
| C=CC(S)C(=C)N | 59 ± 2 | 5 ± 1 |
| NC1C=CCSC1 | 62 ± 2 | -9 ± 1 |
| N[C@@H]1C=CC[C@@H]1S | 76 ± 1 | -7 ± 1 |

Start: C=CC(C)(O)CCCO

| product | barrier (kcal/mol) | reaction energy (kcal/mol) |
|---|---|---|
| C/C=C(/C)O.C=CCO | 57 ± 1 | 20 ± 1 |
| CC1(O)CCCOCC1 | 61 ± 1 | -11 ± 1 |
| C=CCC(C)(O)C=C.O | 71 ± 1 | 11 ± 1 |
| CC(=O)C(C)CCCO | 72 ± 1 | -15 ± 1 |
| C=CC(C)=O.CCCO | 85 ± 1 | 8 ± 1 |
| C=C.CC(=O)CCCO | 87 ± 1 | 9 ± 1 |
| C.C=CC(=O)CCCO | 87 ± 1 | 6 ± 1 |

Start: O=C(S)ON1C(O)C1(O)O

| product | barrier (kcal/mol) | reaction energy (kcal/mol) |
|---|---|---|
| O=C(O)S.O=CN=C(O)O | 19 ± 1 | -73 ± 1 |
| O=C(S)ONC(O)C(=O)O | 20 ± 1 | -35 ± 1 |
| O=C(O)/N=C\O.O=C(O)S | 20 ± 1 | -75 ± 1 |
| O=CC(O)(O)NOC(=O)S | 32 ± 1 | -22 ± 1 |
| OC(=S)ON1C(O)C1(O)O | 35 ± 1 | 8 ± 1 |

Start: NC(O)C1=NNC1

| product | barrier (kcal/mol) | reaction energy (kcal/mol) |
|---|---|---|
| C=C(N=N)C(N)O | 34 ± 1 | -4 ± 1 |
| N.O=CC1=NNC1 | 40 ± 1 | 11 ± 1 |
| C=N.N#CC(N)O | 40 ± 2 | -15 ± 1 |
| N[C@@H](O)[C@@H]1[CH-][NH+]=N1 | 51 ± 1 | 25 ± 1 |
| N=CC1=NNC1.O | 59 ± 1 | 13 ± 1 |

Start: C=CC(=C)F.OC1C=C1CBr

| product | barrier (kcal/mol) | reaction energy (kcal/mol) |
|---|---|---|
| O[C@@H]1[C@H]2CC=C(F)C[C@@]12CBr | 17 ± 1 | -67 ± 1 |
| C=C[C@@](C)(F)[C@@H]1/C(=C\Br)[C@H]1O | 38 ± 1 | -31 ± 1 |

Start: CC1=C(P(C)S)C(Cl)CC1

| product | barrier (kcal/mol) | reaction energy (kcal/mol) |
|---|---|---|
| CC1=CCC=C1P(C)S.Cl | 41 ± 1 | 17 ± 1 |
| CC1=C(P(C)S)C=CC1.Cl | 43 ± 1 | 17 ± 1 |
| CP(S)C1=CCCC1(C)Cl | 45 ± 1 | 2 ± 1 |
| CC1=CC(Cl)CC1.CP=S | 55 ± 1 | 22 ± 1 |
| C.C=C1CCC(Cl)/C1=P\S | 72 ± 1 | 25 ± 1 |
| C.CC1=C(P=S)C(Cl)CC1 | 72 ± 2 | 13 ± 1 |

Start: CC1(N)CCOC1=C=C=O

| product | barrier (kcal/mol) | reaction energy (kcal/mol) |
|---|---|---|
| C[C@@]12CCO[C@]1(C=C=O)N2 | 48 ± 1 | 6 ± 1 |
| CC(=N)CCOC#CC=O | 63 ± 1 | 33 ± 1 |
| C=C(N)CCOC#CC=O | 66 ± 1 | 36 ± 1 |
| CC1=CCOC1=C=C=O.N | 70 ± 1 | 10 ± 1 |
| CC(N)(C=C=C=O)CC=O | 81 ± 1 | 13 ± 1 |

Start: NC1C=C[C]O1

| product | barrier (kcal/mol) | reaction energy (kcal/mol) |
|---|---|---|
| N/C=C/C=C=O | 11 ± 1 | -36 ± 1 |
| N/C=C\C=C=O | 16 ± 1 | -37 ± 1 |

Start: B/C=C(/N)[SiH3].NCC(O)CF

| product | barrier (kcal/mol) | reaction energy (kcal/mol) |
|---|---|---|
| BOC(CN)CF.C=C(N)[SiH3] | 23 ± 1 | -19 ± 1 |

Start: CC1=CC(=O)CN1

| product | barrier (kcal/mol) | reaction energy (kcal/mol) |
|---|---|---|
| CC1=[NH+]C=C([O-])C1 | 61 ± 1 | 27 ± 1 |
| CC(=N)/C=C1\CO1 | 63 ± 1 | 49 ± 1 |
| Cc1cc(O)c[nH]1 | 68 ± 1 | 3 ± 1 |
| CC1=C=C(O)CN1 | 78 ± 1 | 52 ± 1 |
| CC1=CC2(O)CN12 | 106 ± 1 | 64 ± 1 |